Calculated reaction path (electronic energies, gas phase; ±2 kJ/mol)

C[C@]1(O)[C@H](NO)C[C@H]1O → CC(O)(O)C(O)CC=N

Reactant (Å):
C 0.8 -0.1 1.5
C 0.6 0.3 0.1
O 1.1 1.6 -0.2
C 1.1 -0.7 -1.0
O 1.4 -0.1 -2.2
C -0.4 -1.3 -1.0
C -0.8 0.1 -0.4
N -2.0 0.0 0.5
O -2.0 1.3 1.1
H 0.3 0.5 2.2
H 0.5 -1.2 1.6
H 1.9 -0.1 1.7
H 0.5 2.2 0.2
H 1.9 -1.4 -0.6
H 1.7 0.8 -2.0
H -0.5 -2.1 -0.3
H -0.7 -1.6 -2.0
H -1.1 0.8 -1.2
H -1.7 -0.6 1.2
H -2.9 1.6 0.9

Transition state (Å), 251 kJ/mol above it:
C 0.8 0.1 1.5
C 0.8 0.5 0.1
O 1.3 1.7 -0.2
C 1.1 -0.5 -1.0
O 1.2 0.1 -2.2
C -0.2 -1.3 -1.0
C -1.3 -0.2 -0.7
N -2.2 -0.3 0.1
O -2.1 1.0 1.7
H 0.4 0.9 2.2
H 0.2 -0.8 1.7
H 1.8 -0.1 1.9
H 1.1 2.3 0.6
H 2.0 -1.1 -0.8
H 1.7 0.9 -2.1
H -0.3 -2.0 -0.2
H -0.4 -1.8 -2.0
H -1.3 0.6 -1.4
H -2.2 -1.1 0.7
H -2.9 1.3 1.4

Product (Å), at -195 kJ/mol:
C 0.6 0.1 1.8
C 0.6 0.8 0.5
O 1.8 1.5 0.3
C 0.7 -0.2 -0.7
O 0.6 0.6 -1.9
C -0.4 -1.2 -0.8
C -1.8 -0.7 -0.9
N -2.8 -1.1 -0.2
O -0.5 1.6 0.4
H 0.7 0.8 2.6
H -0.4 -0.4 2.0
H 1.4 -0.7 1.9
H 1.8 2.3 0.9
H 1.7 -0.7 -0.7
H 1.4 1.2 -1.9
H -0.3 -1.9 0.1
H -0.2 -1.8 -1.7
H -2.0 0.0 -1.6
H -2.5 -1.8 0.5
H -0.6 1.9 -0.5

Bond lengths, start to saddle to product (Å; atoms in order): C2-C7 1.55, 2.36, 3.15; N8-O9 1.45, 2.05, 3.61; C2-O9 2.96, 3.36, 1.40


CC1=NOC1=O → CC#N.O=C=O (retro-[2+2] cycloaddition)

Reactant (Å):
C -0.6 0.7 -0.9
C -0.0 -0.3 0.1
N -0.3 -1.5 0.3
O 0.7 -1.6 1.4
C 1.0 -0.3 1.1
O 1.8 0.4 1.6
H -1.0 1.6 -0.4
H 0.1 1.0 -1.6
H -1.4 0.2 -1.5

Transition state (Å), 87 kJ/mol above it:
C -0.6 0.7 -0.9
C -0.2 -0.4 -0.0
N -0.5 -1.6 0.1
O 1.0 -1.6 1.6
C 1.0 -0.4 1.1
O 1.6 0.5 1.3
H -0.8 1.6 -0.3
H 0.3 1.0 -1.5
H -1.4 0.4 -1.5

Product (Å), at -301 kJ/mol:
C -0.7 0.8 -1.1
C -0.8 -0.5 -0.6
N -0.8 -1.6 -0.1
O 1.6 -1.7 2.3
C 1.5 -0.7 1.8
O 1.5 0.3 1.3
H -0.8 1.6 -0.3
H 0.3 1.0 -1.5
H -1.5 1.0 -1.8

Changing bonds at start, saddle and product (Å; atoms numbered as listed): C2-C5 1.51, 1.63, 3.33; N3-O4 1.51, 2.10, 3.47